Calculated relative energies of isomers, kcal/mol (electronic energies, gas phase; best shapes found; from a machine-learned potential, ±0.5 kcal/mol)

CC(=N)C(O)C=O < CC1=NOCC1O < C/C(O)=C(/C)N=O < C=C1NOCC1O < C[C@@]12NOC[C@@H]1O2 ≈ C=C(O)C(C)N=O
0, 27, 40, 45, 51, 51